Isomers by computed energy, kJ/mol (gas phase, no zero-point energy; best shapes found; ±3 kJ/mol)

CNCC(P)B(O)P < CN1CC(P)B(O)[PH3]1 < C[NH+](P)C/C=[B-](/O)P
0, 158, 179

C[C@H]1S[C@]2(C)CC[C@H]1O2 < C=C1CC[C@@H](O)[C@@H](C)S1 < C/C=C(/O)CCC(C)=S < C=CC(O)CCC(C)=S < C#CCC[C@@H](O)[C@@H](C)S < C=C1[CH-]CC(O)C(C)[SH+]1
0, 36, 94, 118, 181, 341

CC1C[BH-]2CC(Br)C[O+]21 < B[C@@H]1C[C@H](C)OC[C@@H]1Br < B[C@H](C[C@H](C)O)C(=C)Br < B[C@H](/C=C/C)[C@@H](Br)CO < B[C@H](CC=C)[C@@H](Br)CO
0, 39, 96, 102, 107

CC(=N)CCC(C)=O < CC(=O)[C@@H]1C[C@]1(C)N < CC1=CCC(C)NO1 < C=CC(C)O/N=C/C < C/C=C/C=C(/C)ON
0, 50, 172, 225, 240

C=C(CF)C(N)O < C[C@@]1(CF)O[C@@H]1N < C[C@@]1(CF)N[C@H]1O
0, 31, 44

CC1CC(S)=CC1(C)C < CC(C)C(C)(C)C=C=S < CC(=S)[C@@H]1[C@H](C)C1(C)C ≈ CC(C)[C@@]1(C)C[C@H]1C=S
0, 84, 91, 91